Easiest reactions found, calculated (gas phase, electronic energies; products apart)

NC(O)(O)C=S

| product | barrier (kcal/mol) | reaction energy (kcal/mol) | kind |
|---|---|---|---|
| NC(S)C(=O)O | 24.0 ± 0.4 | -19.6 ± 0.4 |  |
| NC(=O)C(O)S | 27.4 ± 0.4 | -19.6 ± 0.4 |  |
| N.O=C(O)C=S | 39.5 ± 0.4 | -0.1 ± 0.4 | loss of ammonia |
| NC(=O)C=S.O | 39.8 ± 0.4 | -4.8 ± 0.4 | loss of water |
| OC1(O)NC1S | 45.8 ± 0.4 | +16.8 ± 0.4 |  |
| NC(=O)O.[CH]S | 47.8 ± 0.5 | +40.5 ± 0.4 |  |
| N=C(O)C=S.O | 56.7 ± 0.4 | +7.5 ± 0.4 | loss of water |

* * *

C/N=C(\C)C(=O)O

| product | barrier (kcal/mol) | reaction energy (kcal/mol) | kind |
|---|---|---|---|
| C/[NH+]=C(\C)C(=O)[O-] | 14.5 ± 0.5 | +12.8 ± 0.5 | [1,4] hydrogen shift |

* * *

C/N=C\CNC(C)=O

| product | barrier (kcal/mol) | reaction energy (kcal/mol) | kind |
|---|---|---|---|
| C/N=C\C/N=C(\C)O | 45.5 ± 0.6 | +12.6 ± 0.6 | [1,3] hydrogen shift |
| C=N[C@H]1CN[C@H](C)O1 | 57.3 ± 0.6 | +12.8 ± 0.6 |  |
| C=C(O)NC/C=N\C | 67.2 ± 0.6 | +25.3 ± 0.6 | [1,3] hydrogen shift |
| C=CN=C.CC(N)=O | 68.5 ± 0.6 | +15.5 ± 0.6 |  |
| CNC1CN1C(C)=O | 76.6 ± 0.6 | +17.5 ± 0.6 |  |
| C.C/N=C\CN=C=O | 86.0 ± 0.6 | +16.7 ± 0.6 | loss of methane |

* * *

CC[C@H](C)B[C@](C)(N)CC

| product | barrier (kcal/mol) | reaction energy (kcal/mol) | kind |
|---|---|---|---|
| CCC(=[NH2+])[BH-](C)C(C)CC | 15.8 ± 0.7 | +2.4 ± 0.7 | [1,2] shift of a group |
| CC[BH-](C(C)=[NH2+])C(C)CC | 18.6 ± 0.7 | +4.2 ± 0.7 | [1,2] shift of a group |
| C=CBC(C)(N)CC.CC | 82.5 ± 2.1 | +19.6 ± 0.7 | loss of ethane |
| C.CCC(=N)BC(C)CC | 103.1 ± 0.7 | +14.6 ± 0.7 | loss of methane |